Calculated relative energies of isomers, kcal/mol (gas phase, electronic energies; best shapes found)

CN/C(C)=C(/C=O)CN  0.0
C/N=C(\C)C(C=O)CN  6.8 ± 0.6
CC1(/C(=C\O)CN)CN1  25.9 ± 0.6

CNCC1(S)CCCC1=N  0.0
CCCC(S)(C#N)CNC  2.9 ± 0.7
CNCC1([S-])CCCC1=[NH2+]  16.8 ± 0.7

C=C(OC)/C(F)=C(\C)F  0.0
COC1=C(F)C(C)(F)C1  2.4 ± 0.6
C=C(F)/C(F)=C(\C)OC  3.6 ± 0.6

C/C(=C\Br)SN=O  0.0
C[C@@]1(N=O)S[C@H]1Br  2.6 ± 0.5
CC(=S)C(Br)N=O  5.1 ± 0.5
CC(=[N+]=O)C([S-])Br  26.1 ± 2.1

CN(C)CCC=N  0.0
CN(C)C/C=C/N  1.4 ± 0.5
C=CNCN(C)C  5.4 ± 0.5

CC(=O)C(C)CCCO  0.0
CC1(O)CCCOCC1  4.0 ± 0.4
C=CC(C)(O)CCCO  14.8 ± 0.4

C=CC1(C)OCC=NO1  0.0
CC1=CCC(N=O)CO1  3.4 ± 0.6
C[C@@H]1N2C=CO[C@@]1(C)O2  13.7 ± 0.7
C=CC(=C)OCCN=O  25.4 ± 0.6
C=CC1(C)OC[C]NO1  32.8 ± 0.6

CC1=C(Br)C(=O)CC1  0.0
C=C1CCC(O)=C1Br  11.8 ± 0.6
CC1=CCC(O)=C1Br  12.5 ± 0.6
CC1=C(Br)C(O)=CC1  12.9 ± 0.6
CC1C=CC(O)=C1Br  14.6 ± 0.6
C/C(=C\Br)CC=C=O  30.2 ± 0.6

C=CC(=O)[C@@]1(C)C[C@@H]1C  0.0
C=C/C(O)=C(/C)C(=C)C  2.2 ± 0.4
C#C/C(O)=C(\C)C(C)C  17.5 ± 0.4
C=C=C(O)[C@@]1(C)C[C@@H]1C  26.7 ± 0.4
C=C1C(=O)C1(C)CCC  27.7 ± 0.4

O=C1CCC(O)S1  0.0
O=C(O)CCC=S  6.5 ± 0.5
CCC(=O)SC=O  8.7 ± 0.5
O=CCCC(=O)S  10.6 ± 0.5
O=CCCC(O)=S  14.3 ± 0.5
OC1=CCC(O)S1  19.8 ± 0.5
O=C(S)C/C=C/O  20.3 ± 0.5
O=C=CCC(O)S  30.0 ± 0.5